Calculated reactions, lowest barriers found (gas phase, electronic energies; products apart; closed-shell steps only; from a machine-learned potential)

product, reaction energy, barrier (kcal/mol)

From C/C=C(\C)C=C=C(C)CO
CCC1(C)C=C1/C(C)=C/O	13.3 ± 0.4	55.9 ± 0.5
C=C/C(C)=C\C=C(/C)CO	-14.2 ± 0.4	67.0 ± 0.4  ([1,5] hydrogen shift)
C=C[C@]1(C)C=C1[C@H](C)CO	23.0 ± 0.4	67.1 ± 0.4
C=C(/C=C\C(C)=C\C)CO	-7.4 ± 0.4	70.5 ± 0.4  ([1,3] hydrogen shift)
C#CC(C)CO.C=C=CC	41.8 ± 0.4	73.7 ± 0.4
C=O.CC=C=C/C(C)=C/C	19.6 ± 0.4	76.5 ± 0.4  (loss of formaldehyde)
C/C=C(\C)CC1=C(C)CO1	1.5 ± 0.4	78.7 ± 0.5
C/C(=C/C#CCO)C(C)C	1.7 ± 0.4	80.0 ± 2.0  ([1,5] shift of a group)